Isomers, calculated energies in kcal/mol (electronic energies, gas phase; best shapes found; from a machine-learned potential, ±0.6 kcal/mol)

isomer,energy
C=C=C=CCC=C=CC,0.0
CC1=C=CCC#CC1C,4.7
CC#CC1CC1=C=CC,4.9
CC#CCC1=CC/1=C/C,11.3

---

isomer,energy
C=C=C1CNC(C)(C)O1,0.0
C=C=C(O)CN=C(C)C,7.5
C=CC1(O)CN1C(=C)C,8.0
C=C=C(O)CNC(=C)C,11.8

---

isomer,energy
CN(C)C(=N)C=C=N,0.0
CN(C)C(=N)C#CN,11.4
CN(C)C(N)=C=C=N,13.1
C[NH+](C)C([NH-])=C=C=N,38.8
C=[N+](C)C([NH-])=C=CN,49.7
C[N+]1(C)C([NH-])=C=C1N,55.3

---

isomer,energy
N#CC(=C=S)C=O,0.0
O=CN=C=C=C=S,15.6
N#CC1=C(C=O)S1,35.2
N#COC=C=C=S,38.0

---

isomer,energy
CC(=C=C=O)CON,0.0
NOCC1CC1=C=O,5.0
NOCC1=C(C=O)C1,21.9
NOCC1=C([C]O)C1,69.5

---

isomer,energy
C=NOC1(Cl)COCC1=O,0.0
ClC12COC=C1OCNO2,5.2
O=NCC1(Cl)COCC1=O,5.5
O=NCOC1=C(Cl)COC1,27.6

---

isomer,energy
C[Si]1(C)CCOC1,0.0
C=C[Si](C)(C)CO,9.2
COCC=[Si](C)C,41.0
C=[Si](C)CCOC,41.4
C=[Si](C)COCC,44.1

---

isomer,energy
CC(=O)C(=N)O,0.0
CC(=C=O)ON,72.8
CC1=C(O)NO1,77.7

---

isomer,energy
CCC(CS)OC=O,0.0
CC[C@@H]1CS[C@@H](O)O1,3.5
CCC(O)CSC=O,4.6
O[C@@H]1CC[C@@H](CS)O1,5.0

---

isomer,energy
C#CCC(=O)/C=C(/[O-])CC(C)C,0.0
C#C/C=C(/[O-])CC(=O)CC(C)C,3.8
CC(C)CC(=O)C1C=[C-]CC1=O,19.2
[C-]#CCC(=O)CC(=O)CC(C)C,27.7